[R]CC(=O)OCC=C: computed barriers against R (gas phase, electronic energies; closed-shell steps only; lowest routes found)

R = fluoromethyl: C=CCOC(=O)CCF → CC1CO/C(=C/CF)O1

R,barrier / kcal/mol,reaction energy / kcal/mol
silyl,59.2 ± 0.6,7.6 ± 0.6
cyano,56.2 ± 0.7,2.9 ± 0.6
aminomethyl,61.5 ± 0.7,13.1 ± 0.6
hydroxymethyl,63.2 ± 0.4,13.4 ± 0.4
2-hydroxyethyl,61.6 ± 0.5,12.7 ± 0.4
bromo,59.4 ± 0.6,11.0 ± 0.6
carbamoyl,56.7 ± 0.8,7.7 ± 0.7
fluoro,60.2 ± 0.6,14.8 ± 0.6
fluoromethyl,60.2 ± 0.6,10.2 ± 0.6
H,62.5 ± 0.3,12.3 ± 0.3